Computed reactions and their energies (gas phase, electronic energies; reactants and products apart; ±0.7 kcal/mol)

C=CCP[CH:3]=[CH2:4].CC1=[C:1]=NN[CH2:2]1>>C=CCP[CH2:3][CH2:4][c:1]1n[nH][cH:2]c1C
broken C2–H5; formed C1–C4, H5–C3
ΔE -114.2 kcal/mol


C[C:2](CO)(/N=C\[CH3:1])[Cl:3]>>C/[C:2](CO)=N\C=[CH2:1].[ClH:3]
broken C1–H4, C2–Cl3; formed Cl3–H4
ΔE +13.8 kcal/mol